Computed barriers and reaction energies (gas phase, electronic energies; relative to the pair in contact; products in contact; closed-shell steps only; from a machine-learned potential)

reactant: O=C(NCS)[CH3:1].[O-][N+]([O-])=[CH2:2]
product: O=[N+]([O-])[CH3:2].[O-]C(NCS)=[CH2:1]
bonds: broken C1–H3; formed H3–C2
barrier: 1.55 ± 0.03 eV
reaction energy: 1.36 ± 0.03 eV

reactant: C=[N+:3]([O-:4])[O-:5].CC(=O)[NH:2]C[SH:1]
product: C/C([O-])=[N:2]/C[SH:1]=[O:5].C=[N:3][OH:4]
bonds: broken N2–H6, N3–O5; formed S1–O5, H6–O4
barrier: 2.79 ± 0.03 eV
reaction energy: 0.15 ± 0.03 eV

reactant: C=[N+:2]([O-])[O-:3].CC(=O)NC[SH:1]
product: C=[N:2][O-].CC(=O)NC[SH:1]=[O:3]
bonds: broken N2–O3; formed S1–O3
barrier: 3.06 ± 0.03 eV
reaction energy: 0.54 ± 0.03 eV

reactant: O=C=[CH2:1].[NH4+:2]
product: [NH3:2].[O+]#C[CH3:1]
bonds: broken N2–H3; formed C1–H3
barrier: 0.25 ± 0.01 eV
reaction energy: 0.18 ± 0.01 eV

reactant: C=[C:1]=[O:2].[NH4+:3]
product: C=[C:1]([OH:2])[NH3+:3]
bonds: broken N3–H4; formed C1–N3, O2–H4
barrier: 2.01 ± 0.01 eV
reaction energy: -0.07 ± 0.01 eV

reactant: OC=[C:1]=[O:2].[O+](=[CH2:3])[CH3:4]
product: O/C=[CH:1]\[O:2][CH2:3][O+]=[CH2:4]
bonds: broken C4–H5; formed C1–H5, O2–C3
barrier: 1.01 ± 0.02 eV
reaction energy: -0.68 ± 0.01 eV

reactant: C=[O+:2][CH3:3].O=C=C[OH:1]
product: C=[O:2].O=C=C[OH+:1][CH3:3]
bonds: broken O2–C3; formed O1–C3
barrier: 2.30 ± 0.02 eV
reaction energy: -0.18 ± 0.01 eV

reactant: C[O+]=[CH2:2].O=C=C[OH:1]
product: C/[O+]=[CH:2]/[O:1]C=C=O.[H:3][H:4]
bonds: broken O1–H3, C2–H4; formed O1–C2, H3–H4
barrier: 2.95 ± 0.01 eV
reaction energy: 0.27 ± 0.01 eV

reactant: CC/[CH:1]=[CH:2]/N(C)C.[N+](=[N-:3])=[N-:4]
product: CC[C@H:1]1[C@H:2](N(C)C)[N:3]=N[N-:4]1
bonds: formed C1–N4, C2–N3
barrier: 1.51 ± 0.03 eV
reaction energy: -0.03 ± 0.04 eV

reactant: CN(C)/C=C/C#[CH:1].[NH4+:2]
product: C[N+](C)=CC=C=[CH2:1].[NH3:2]
bonds: broken N2–H3; formed C1–H3
barrier: 0.05 ± 0.02 eV
reaction energy: -0.56 ± 0.02 eV

reactant: CN(C)/C=C/C1C[CH2:1][CH2:2]1.[O-]P(O)(O)=[O:3]
product: CN(C)/C=C/C(C[CH2-:1])[CH2:2][O:3]P(=O)(O)O
bonds: broken C1–C2; formed C2–O3
barrier: 3.20 ± 0.05 eV
reaction energy: 2.74 ± 0.04 eV

reactant: CC(=O)[O-:2].O=[C:1]=CCO
product: CC(=O)[O:2]/[C:1]([O-])=C\CO
bonds: formed C1–O2
barrier: 0.19 ± 0.02 eV
reaction energy: -0.10 ± 0.02 eV

reactant: CC(=O)[O-:2].O=C=[CH:1]CO
product: CC(=O)[O:2][CH:1]([C-]=O)CO
bonds: formed C1–O2
barrier: 2.09 ± 0.02 eV
reaction energy: 1.76 ± 0.02 eV

reactant: C[N:1](/C=C/C#N)[CH3:2].[O-]N=[O:3]
product: C[N-:1]/C=C/C#N.O=N[O:3][CH3:2]
bonds: broken N1–C2; formed C2–O3
barrier: 3.28 ± 0.03 eV
reaction energy: 1.05 ± 0.03 eV

reactant: CN(C)/[CH:2]=[CH:1]/[C:3]#N.[O-]N=[O:4]
product: CN(C)[C:2]#[CH:1].N#[C-:3].O=N[OH:4]
bonds: broken C1–C3, C2–H5; formed H5–O4
barrier: 3.94 ± 0.03 eV
reaction energy: 2.18 ± 0.03 eV